C#CCC=O with 13 partners: lowest calculated barriers found (electronic energies, gas phase; relative to separate molecules; closed-shell steps only; from a machine-learned potential)

1,3-butadiene: O=CCC1=CCC=CC1, barrier 24.1 ± 0.4 kcal/mol, ΔE -60.3 ± 0.4 kcal/mol
hydrazine: NN/C=C1/CC1O, barrier 38.4 ± 0.5 kcal/mol, ΔE -7.3 ± 0.5 kcal/mol
trimethylphosphine: C#CCC(O)CP(C)C, barrier 74.2 ± 0.6 kcal/mol, ΔE -16.3 ± 0.6 kcal/mol
cyclopentadiene: O=CCC1=C[C@@H]2C=C[C@H]1C2, barrier 21.2 ± 0.4 kcal/mol, ΔE -32.9 ± 0.4 kcal/mol
hydrogen chloride: C#CCC(O)Cl, barrier 24.7 ± 0.4 kcal/mol, ΔE -12.7 ± 0.4 kcal/mol
formic acid: C#CCC(O)OC=O, barrier 9.3 ± 0.3 kcal/mol, ΔE -14.2 ± 0.3 kcal/mol
methyl azide: Cn1nncc1CC=O, barrier 17.8 ± 0.6 kcal/mol, ΔE -70.3 ± 0.7 kcal/mol
methylenetrimethylphosphorane: C#C/C=C\OP(C)(C)(C)C, barrier 1.2 ± 0.7 kcal/mol, ΔE -24.0 ± 0.7 kcal/mol
methanol: C#CCC(O)OC, barrier 30.9 ± 0.3 kcal/mol, ΔE -16.7 ± 0.3 kcal/mol
formonitrile oxide: O=CCc1ccno1, barrier 12.8 ± 0.6 kcal/mol, ΔE -80.9 ± 0.6 kcal/mol
hydroxyborane: C#CCCOBO, barrier 16.0 ± 0.5 kcal/mol, ΔE -55.8 ± 0.5 kcal/mol
phenol: C=C(CC=O)C1C=CC=CC1=O, barrier 33.2 ± 0.5 kcal/mol, ΔE -20.1 ± 0.5 kcal/mol
methylborane: C/C=C1\[BH2-][O+]=CC1, barrier 15.9 ± 0.5 kcal/mol, ΔE -50.0 ± 0.5 kcal/mol